Calculated barriers (gas phase, no zero-point energy; closed-shell steps only; ±0.7 kcal/mol)

Reactant: C#CCC/N=C\CC(=O)O
Product: C=C=CC(CC(=O)O)N=C
Barrier: 34 kcal/mol

Reactant: C#CCC/N=C\CC(=O)O
Product: C#CCC/N=C\C=C=O.O
Barrier: 74 kcal/mol

Reactant: CO/C=N/CC(C)=O
Product: CO[C@@H]1N=C[C@H](C)O1
Barrier: 56 kcal/mol

Reactant: CO/C=N/CC(C)=O
Product: CC(=O)CN(C)C=O
Barrier: 57 kcal/mol

Reactant: CO/C=N/CC(C)=O
Product: CO[C@@H]1N=C[C@@H](C)O1
Barrier: 61 kcal/mol

Reactant: CO/C=N/CC(C)=O
Product: CO/C=N/C=C(\C)O
Barrier: 66 kcal/mol

Reactant: CO/C=N/CC(C)=O
Product: C=C(O)C/N=C/OC
Barrier: 69 kcal/mol

Reactant: CO/C=N/CC(C)=O
Product: C=C(C)O.COC#N
Barrier: 70 kcal/mol

Reactant: CO/C=N/CC(C)=O
Product: C=O.[CH]NCC(C)=O
Barrier: 91 kcal/mol

Reactant: CC/C=N/Cc1ccc(C)cc1
Product: CC/C=N/C=C1/C=CC(C)=CC1
Barrier: 99 kcal/mol

Reactant: FC(F)(F)C/N=C\C1CC1
Product: CC/C=C/N=C/C(F)(F)F
Barrier: 65 kcal/mol

Reactant: FC(F)(F)C/N=C\C1CC1
Product: CC/C=C/N=C\C(F)(F)F
Barrier: 71 kcal/mol

Reactant: FC(F)(F)C/N=C\C1CC1
Product: F.FC(F)=C/N=C\C1CC1
Barrier: 74 kcal/mol

Reactant: FC(F)(F)C/N=C\C1CC1
Product: C=NC=C1CC1.FC(F)F
Barrier: 90 kcal/mol

Reactant: FC(F)(F)C/N=C\C1CC1
Product: FCC(F)(F)/N=C\C1CC1
Barrier: 105 kcal/mol

Reactant: C#CC/C=N\CCC(=O)O
Product: C=C1CC1/N=C/CC(=O)O
Barrier: 50 kcal/mol

Reactant: C#CC/C=N\CCC(=O)O
Product: C#CCC1NCC=C(O)O1
Barrier: 51 kcal/mol

Reactant: C#CC/C=N\CCC(=O)O
Product: C=C1CC1/N=C\CC(=O)O
Barrier: 54 kcal/mol

Reactant: C#CC/C=N\CCC(=O)O
Product: C#CCC(N=C)OC(=C)O
Barrier: 58 kcal/mol

Reactant: C#CC/C=N\CCC(=O)O
Product: C#CC/C=N\CC=C=O.O
Barrier: 80 kcal/mol

Reactant: C/N=C\Br
Product: Br.[C-]#[N+]C
Barrier: 33 kcal/mol

Reactant: C/N=C\Br
Product: Br.C#[N+][CH2-]
Barrier: 53 kcal/mol

Reactant: NC(=O)C/N=C/CO
Product: NC(=O)CNC1CO1
Barrier: 40 kcal/mol

Reactant: NC(=O)C/N=C/CO
Product: N=C(O)C/N=C/CO
Barrier: 47 kcal/mol

Reactant: NC(=O)C/N=C/CO
Product: N/C(O)=C\N=C\CO
Barrier: 63 kcal/mol

Reactant: NC(=O)C/N=C/CO
Product: C=NCCO.N=C=O
Barrier: 70 kcal/mol

Reactant: NC(=O)C/N=C/CO
Product: N[C@@H]1C=N[C@H](CO)O1
Barrier: 72 kcal/mol

Reactant: NC(=O)C/N=C/CO
Product: C=O.[C-]#[N+]CC(N)=O.[H][H]
Barrier: 88 kcal/mol

Reactant: NC(=O)C/N=C/CO
Product: C=NCC(N)=O.C=O
Barrier: 101 kcal/mol

Reactant: C#C/C=N\Cc1ccco1
Product: C=C=C/N=C\c1ccco1
Barrier: 41 kcal/mol

Reactant: CC#C/C=N\CCl
Product: C=NC=C=C(C)Cl
Barrier: 43 kcal/mol

Reactant: CC#C/C=N\CCl
Product: CC=C=C/N=C/Cl
Barrier: 44 kcal/mol

Reactant: CN(C)C/N=C/c1ccc(N)cc1
Product: CN(C)C/N=C/C1=CCC(=N)C=C1
Barrier: 80 kcal/mol

Reactant: CC(=O)N/C=N/CCCO
Product: C/C(O)=N\C=N\CCCO
Barrier: 42 kcal/mol

Reactant: CC(=O)N/C=N/CCCO
Product: C=CC/N=C/NC(C)=O.O
Barrier: 77 kcal/mol

Reactant: CC(=O)N/C=N/CCCO
Product: C.O=C=N/C=N/CCCO
Barrier: 85 kcal/mol

Reactant: CC(=O)N/C=N/CCCO
Product: CC=O.N=C=NCCCO
Barrier: 86 kcal/mol

Reactant: CC(=O)N/C=N/CCCO
Product: C=O.CC/N=C/NC(C)=O
Barrier: 99 kcal/mol

Reactant: C[Si](C)(C)C/N=C\c1ccco1
Product: C=N/C=C1/OC=CC1[Si](C)(C)C
Barrier: 44 kcal/mol

Reactant: C[Si](C)(C)C/N=C\c1ccco1
Product: C[Si](C)(C)/C=N/C=C1\CC=CO1
Barrier: 45 kcal/mol